Calculated reaction energies (gas phase, no zero-point energy; relative to separate molecules; closed-shell steps only; machine-learned potential, ±0.8 kcal/mol)

{
  "reactant": "FC1=COCS1.NOC(=O)CO",
  "reactions_kcal_mol": [
    {
      "product": "NO/C(=C/O)OC1(F)COCS1",
      "reaction_energy": 0,
      "type": "addition"
    },
    {
      "product": "O=C(CO)ON[C@H]1OCS[C@@H]1F",
      "reaction_energy": -33,
      "type": "addition"
    },
    {
      "product": "NOC(=O)COC1(F)COCS1",
      "reaction_energy": -26,
      "type": "addition"
    }
  ]
}